Computed reactions and their energies (gas phase, no zero-point energy; products apart; ±2 kJ/mol)

**N=CC=C=C=C(N)F**
→ N=CCC#CC(=N)F: energy change -40 kJ/mol
→ N=CC=C=CC(=N)F: energy change -73 kJ/mol
→ F.N=C=C=C=CC=N: energy change +73 kJ/mol